[1,3] hydrogen shift, calculated (gas phase, no zero-point energy; closed-shell steps only; machine-learned potential)

(barrier, reaction energy; kcal/mol)
N/C(O)=C(\F)CO → [NH3+]/C([O-])=C(\F)CO: 41.3 ± 0.5, 22.9 ± 0.5
O=c1nc2n([nH]1)CCC2 → Oc1nc2n(n1)CCC2: 49.5 ± 0.6, -5.1 ± 0.6
CC(=O)N/C=C\CF → C=C(O)N/C=C\CF: 67.8 ± 0.6, 24.8 ± 0.6
O=c1cc[nH][nH]c1=O → O=c1cc[nH]nc1O: 36.6 ± 0.6, -16.1 ± 0.6
C=CP(C)(C)=O → C=CP(=C)(C)O: 57.5 ± 0.4, 36.9 ± 0.4
CC(=O)OC(CN)CC(N)=O → CC(=O)OC(CN)CC(=N)O: 48.5 ± 0.8, 12.9 ± 0.8
CC(=O)O/C=C/c1ccco1 → C=C(O)O/C=C/c1ccco1: 77.6 ± 0.4, 25.9 ± 0.4
C=C[SiH3] → CC=[SiH2]: 73.2 ± 0.2, 17.9 ± 0.2
CS/C=C/C(N)=O → CSC=C=C(N)O: 68.1 ± 0.5, 38.7 ± 0.5
NO/C=N/OCC=O → NO/C=N/O/C=C/O: 70.5 ± 0.6, 10.2 ± 0.6